Lowest calculated barriers found (gas phase, no zero-point energy; reactants and products apart; closed-shell steps only)

# C/C=C(\N)CC#CBr

| product | reaction energy (kcal/mol) | barrier (kcal/mol) |
|---|---|---|
| CC1C(N)=CC=C1Br | -40 ± 1 | 66 ± 1 |

---

# C=COC(N)/C=C/C(F)(F)F

| product | reaction energy (kcal/mol) | barrier (kcal/mol) |
|---|---|---|
| N/C=C/C(CC=O)C(F)(F)F | -17 ± 1 | 26 ± 1 |
| N/C=C\C(CC=O)C(F)(F)F | -17 ± 1 | 31 ± 1 |
| CC=O.N=C/C=C/C(F)(F)F | 4 ± 1 | 37 ± 1 |
| C=CO.N=C/C=C/C(F)(F)F | 14 ± 1 | 48 ± 1 |
| CC=O.NC=C=CC(F)(F)F | 22 ± 1 | 51 ± 1 |
| C=CO/C(N)=C\C=C(F)F.F | 23 ± 1 | 88 ± 1 |

---

# CO/N=C(\F)P(C)C

| product | reaction energy (kcal/mol) | barrier (kcal/mol) |
|---|---|---|
| CON([C]F)P(C)C | 30 ± 1 | 56 ± 1 |
| CP(C)F.[C-]#[N+]OC | 23 ± 1 | 64 ± 1 |
| CON(C)/C(F)=P/C | 20 ± 1 | 83 ± 1 |
| C=O.CP(C)/N=C\F | -23 ± 1 | 87 ± 1 |

---

# CCN1CN1.NCC1=C(N=S)OO1

| product | reaction energy (kcal/mol) | barrier (kcal/mol) |
|---|---|---|
| CCN1N[C@H]1S/N=C1/OO[C@@H]1CN | -43 ± 2 | 41 ± 2 |

---

# CC#CC1=NCC1=O

| product | reaction energy (kcal/mol) | barrier (kcal/mol) |
|---|---|---|
| C=NC(=C=O)C#CC | 3 ± 1 | 32 ± 1 |
| C=N[C]C#CC.[C-]#[O+] | 28 ± 1 | 41 ± 1 |
| C=C=C=C1NCC1=O | 12 ± 1 | 65 ± 1 |
| CC1=C=C=NCC1=O | 21 ± 1 | 70 ± 2 |
| O=C1CN=C1C1=CC1 | 22 ± 1 | 75 ± 1 |
| CC#CC1=N[C@H]2O[C@@H]12 | 42 ± 1 | 81 ± 2 |
| CC=C=C1N=CC1=O | 7 ± 1 | 84 ± 1 |
| CC#CC1=C(O)C=N1 | 41 ± 1 | 97 ± 1 |

---

# COCSC(C)F

| product | reaction energy (kcal/mol) | barrier (kcal/mol) |
|---|---|---|
| C=CSCOC.F | 16 ± 1 | 56 ± 1 |
| C=S.COC(C)F | 18 ± 1 | 74 ± 1 |
| C=CF.COCS | 27 ± 1 | 77 ± 1 |
| C=O.CSC(C)F | 10 ± 1 | 80 ± 1 |

---

# C=COC(/C=C/B(O)O)CF

| product | reaction energy (kcal/mol) | barrier (kcal/mol) |
|---|---|---|
| O=CCC(/C=C/CF)B(O)O | -18 ± 1 | 29 ± 1 |
| O=CCC(/C=C\CF)B(O)O | -18 ± 1 | 36 ± 1 |
| CC=O.OB(O)/C=C/C=C\F | 1 ± 1 | 50 ± 1 |
| CC=O.OB(O)C=C=CCF | 12 ± 1 | 57 ± 1 |
| C=CO[C@H](CF)C[C@@H]1OB1O | 29 ± 1 | 74 ± 1 |
| OB(O)C[C@H]1C=CO[C@@H]1CF | -21 ± 1 | 86 ± 1 |

---

# CC(C=N)CN1CCC1=S

| product | reaction energy (kcal/mol) | barrier (kcal/mol) |
|---|---|---|
| C=C.CC(C=N)CN=C=S | 17 ± 1 | 60 ± 1 |
| CC(C=N)C[NH+]1CC=C1[S-] | 28 ± 1 | 87 ± 1 |
| C=CCN1CCC1=S.C=N | 33 ± 1 | 88 ± 2 |
| CC(C=N)C/N=C/CC=S | 15 ± 1 | 104 ± 1 |